Calculated reaction path (gas phase, electronic energies; ±0.6 kcal/mol)

C=C(CC)CBC → CCC1(C)CB1C

20
reactant, positions in Å
C -1.76 -0.51 0.16
C -0.74 0.20 -0.33
C 0.24 -0.36 -1.33
C 0.03 -1.81 -1.73
C -0.44 1.60 0.17
B 0.09 1.12 1.57
C 1.57 0.68 1.82
H -1.97 -1.52 -0.15
H -2.44 -0.06 0.88
H 0.21 0.28 -2.22
H 1.25 -0.24 -0.93
H -0.95 -1.95 -2.20
H 0.79 -2.12 -2.45
H 0.08 -2.47 -0.87
H -1.35 2.20 0.21
H 0.30 2.07 -0.46
H -0.70 1.05 2.47
H 2.20 0.66 0.94
H 1.99 1.42 2.51
H 1.64 -0.27 2.35

20
transition state, 28.3 kcal/mol above the reactant
C -1.51 -0.07 0.51
C -0.56 0.52 -0.42
C 0.17 -0.18 -1.53
C 0.29 -1.69 -1.33
C -0.37 1.93 0.04
B 0.01 0.76 1.04
C 1.28 0.11 1.72
H -1.52 -1.15 0.59
H -2.48 0.39 0.64
H -0.33 0.02 -2.48
H 1.16 0.26 -1.61
H -0.68 -2.17 -1.34
H 0.89 -2.13 -2.13
H 0.78 -1.92 -0.38
H -1.25 2.55 0.19
H 0.45 2.46 -0.43
H -1.11 0.43 1.68
H 2.14 0.21 1.06
H 1.54 0.57 2.67
H 1.14 -0.96 1.91

20
product, +11.2 kcal/mol relative to the reactant
C -1.80 -0.23 0.33
C -0.45 0.31 -0.09
C 0.04 -0.17 -1.44
C 0.30 -1.67 -1.51
C -0.20 1.81 0.22
B 0.56 0.72 0.99
C 1.62 0.36 2.06
H -1.79 -1.31 0.45
H -2.56 0.03 -0.41
H -0.71 0.11 -2.20
H 0.95 0.37 -1.71
H -0.61 -2.24 -1.30
H 0.64 -1.96 -2.50
H 1.06 -1.96 -0.79
H -1.00 2.37 0.69
H 0.32 2.38 -0.55
H -2.12 0.20 1.29
H 2.59 0.49 1.57
H 1.62 1.04 2.91
H 1.57 -0.67 2.41

Bond lengths, start to saddle to product (Å; atoms in order): B6-H17 1.20, 1.33, 2.74; C1-H17 2.98, 1.34, 1.09; C2-B6 2.27, 1.58, 1.53


ClCCC1=NCPCO1 → C=NC(=O)CCCl.C=P (retro-[4+2] cycloaddition)

18
reactant, positions in Å
Cl -0.75 -0.77 -3.21
C 0.83 -0.32 -2.51
C 1.01 -0.93 -1.14
C 0.17 -0.27 -0.08
N -0.30 0.89 -0.25
C -1.04 1.59 0.79
P -0.68 1.08 2.53
C -0.71 -0.72 2.11
O 0.09 -1.10 0.99
H 1.59 -0.68 -3.20
H 0.86 0.77 -2.47
H 0.79 -1.99 -1.16
H 2.06 -0.83 -0.84
H -2.11 1.45 0.63
H -0.84 2.65 0.69
H 0.72 1.22 2.45
H -0.35 -1.31 2.95
H -1.75 -0.99 1.92

18
transition state, 39.6 kcal/mol above the reactant
Cl -0.68 -0.77 -3.35
C 0.87 -0.29 -2.58
C 0.98 -0.87 -1.19
C -0.09 -0.34 -0.27
N -0.12 1.03 -0.17
C -1.10 1.51 0.58
P -0.43 1.10 2.66
C -0.66 -0.58 2.67
O -0.82 -1.09 0.38
H 1.66 -0.65 -3.23
H 0.88 0.80 -2.55
H 0.91 -1.96 -1.22
H 1.96 -0.59 -0.79
H -2.04 0.96 0.68
H -1.17 2.59 0.65
H 0.96 1.14 2.42
H 0.14 -1.30 2.75
H -1.67 -0.97 2.75

18
product, +27.0 kcal/mol relative to the reactant
Cl -0.69 -0.61 -3.09
C 1.03 -0.37 -2.67
C 1.38 -1.11 -1.40
C 0.58 -0.64 -0.21
N 0.46 0.76 -0.10
C -0.71 1.24 -0.02
P -1.13 1.50 3.67
C -1.74 0.05 3.13
O 0.16 -1.40 0.64
H 1.61 -0.74 -3.51
H 1.18 0.70 -2.57
H 1.23 -2.18 -1.51
H 2.43 -0.92 -1.17
H -1.61 0.62 -0.08
H -0.83 2.31 0.11
H 0.15 1.40 3.06
H -1.19 -0.65 2.50
H -2.74 -0.24 3.41

Bond lengths, start to saddle to product (Å; atoms in order): C6-P7 1.85, 2.22, 3.73; C8-O9 1.43, 2.35, 3.44


C=C(C)C(C)(CO)C(N)=O → C=O.CC(C)=C(C)C(N)=O (loss of formaldehyde)

23
reactant, positions in Å
C -1.27 1.30 -1.41
C -0.40 0.35 -1.07
C 0.41 -0.38 -2.11
C -0.11 0.00 0.39
C -1.22 0.44 1.35
C 1.20 0.71 0.78
O 1.11 2.11 0.66
C -0.02 -1.52 0.51
N 1.06 -2.04 1.14
O -0.91 -2.23 0.08
H -1.88 1.81 -0.68
H -1.42 1.55 -2.45
H 0.12 -1.43 -2.13
H 1.48 -0.34 -1.89
H 0.24 0.05 -3.09
H -1.30 1.52 1.37
H -2.17 -0.00 1.05
H -0.98 0.10 2.36
H 1.42 0.53 1.84
H 2.04 0.33 0.18
H 0.73 2.30 -0.21
H 1.09 -3.04 1.27
H 1.79 -1.48 1.52

23
transition state, 43.1 kcal/mol above the reactant
C -0.94 1.55 -1.22
C -0.45 0.24 -0.99
C 0.22 -0.50 -2.11
C -0.26 -0.17 0.34
C -1.20 0.32 1.42
C 1.27 0.96 0.64
O 1.03 2.18 0.34
C 0.10 -1.63 0.52
N 1.21 -1.92 1.26
O -0.60 -2.51 0.06
H -1.78 1.88 -0.60
H -1.01 1.87 -2.25
H -0.42 -1.34 -2.39
H 1.18 -0.92 -1.80
H 0.37 0.14 -2.97
H -1.18 1.41 1.48
H -2.22 -0.01 1.22
H -0.90 -0.08 2.39
H 1.27 0.72 1.71
H 2.03 0.42 0.06
H 0.01 2.11 -0.65
H 1.43 -2.88 1.40
H 1.83 -1.21 1.59

23
product, +13.7 kcal/mol relative to the reactant
C -0.99 1.65 -1.18
C -0.50 0.24 -0.93
C 0.13 -0.38 -2.14
C -0.58 -0.34 0.29
C -1.12 0.38 1.50
C 2.33 0.85 0.25
O 2.24 2.01 -0.08
C -0.07 -1.72 0.53
N 0.38 -1.97 1.80
O 0.00 -2.59 -0.33
H -1.87 1.91 -0.60
H -1.22 1.77 -2.23
H -0.65 -0.63 -2.86
H 0.69 -1.28 -1.93
H 0.77 0.37 -2.62
H -1.68 1.27 1.24
H -1.79 -0.27 2.08
H -0.31 0.70 2.17
H 2.20 0.54 1.30
H 2.55 0.05 -0.47
H -0.19 2.36 -0.94
H 0.57 -2.93 2.01
H 0.11 -1.37 2.56

Bond lengths, start to saddle to product (Å; atoms in order): C4-C6 1.54, 1.92, 3.14; O7-H21 0.96, 1.42, 2.60; C1-H21 2.55, 1.24, 1.09